Computed reactions, easiest found (electronic energies, gas phase; reactants and products apart; closed-shell steps only)

# O=C1C[C@@H]2C[C@@H]2P1
→ OC1=P[C@H]2C[C@H]2C1: Ea = 239 ± 2 kJ/mol, reaction energy +23 ± 2 kJ/mol
→ C=CCCP=C=O: Ea = 254 ± 2 kJ/mol, reaction energy +23 ± 2 kJ/mol
→ C1[C@@H]2C[C@@H]2P2O[C@H]12: Ea = 284 ± 9 kJ/mol, reaction energy +15 ± 2 kJ/mol
→ C[C@@H]1C[C@@H]1P=C=O: Ea = 287 ± 2 kJ/mol, reaction energy +41 ± 2 kJ/mol
→ O=C=C[C@@H]1C[C@@H]1P: Ea = 289 ± 2 kJ/mol, reaction energy +103 ± 2 kJ/mol
→ OC1=C[C@@H]2C[C@@H]2P1: Ea = 301 ± 2 kJ/mol, reaction energy +45 ± 2 kJ/mol
→ OC(=P)CC1C=C1: Ea = 333 ± 2 kJ/mol, reaction energy +230 ± 2 kJ/mol
→ C=C(O)PC1C=C1: Ea = 347 ± 2 kJ/mol, reaction energy +242 ± 2 kJ/mol
→ O=C=CCCC=P: Ea = 354 ± 2 kJ/mol, reaction energy +79 ± 2 kJ/mol
# CCC(C)(CN(C)O)NO
→ CCC(C)(/C=N/C)NO.O: Ea = 257 ± 3 kJ/mol, reaction energy -101 ± 3 kJ/mol
→ CCC(C)CN(C)O.N=O: Ea = 444 ± 3 kJ/mol, reaction energy +130 ± 3 kJ/mol
→ CCC(C)(C)NO.CN=O: Ea = 467 ± 3 kJ/mol, reaction energy +89 ± 3 kJ/mol
# C=C(O)CP.C=CC1=COO1
→ CC(CC(=O)CP)C1=COO1: Ea = 115 ± 3 kJ/mol, reaction energy -137 ± 3 kJ/mol
→ C=C[C@@H]1OO[C@H]1CC(=O)CP: Ea = 133 ± 3 kJ/mol, reaction energy -146 ± 3 kJ/mol
# C=C=CC(O)N(C)CC
→ C=C=CC=O.CCNC: Ea = 161 ± 3 kJ/mol, reaction energy +45 ± 3 kJ/mol
→ C#CC.CCN(C)C=O: Ea = 176 ± 3 kJ/mol, reaction energy -18 ± 3 kJ/mol
→ C=C=C=CN(C)CC.O: Ea = 236 ± 3 kJ/mol, reaction energy +72 ± 3 kJ/mol
# C[C@@H]1[C@@H]2[C@]1(N)[Si]2(C)C
→ CC([C]N)C=[Si](C)C: Ea = 147 ± 2 kJ/mol, reaction energy +134 ± 2 kJ/mol
→ C/C=C(\N)C=[Si](C)C: Ea = 170 ± 2 kJ/mol, reaction energy -33 ± 2 kJ/mol
→ CC1C=C1[Si](C)(C)N: Ea = 279 ± 2 kJ/mol, reaction energy -93 ± 2 kJ/mol
→ CC1C[Si](C)(C)C1=N: Ea = 303 ± 2 kJ/mol, reaction energy -118 ± 2 kJ/mol
→ C=CC1(N)C[Si]1(C)C: Ea = 334 ± 3 kJ/mol, reaction energy -37 ± 2 kJ/mol
# C=C(CC)C1(N)CCS1
→ C=C(CC)C(=N)CCS: Ea = 130 ± 3 kJ/mol, reaction energy -15 ± 3 kJ/mol
→ CC/C(C)=C(\N)CC=S: Ea = 166 ± 3 kJ/mol, reaction energy +1 ± 3 kJ/mol
→ C=C.C=C(CC)C(N)=S: Ea = 240 ± 3 kJ/mol, reaction energy +42 ± 3 kJ/mol
# C=CC1CN=CN(C)N1C
→ C=C/C=N\C.C=N/C=N/C: Ea = 183 ± 3 kJ/mol, reaction energy +69 ± 3 kJ/mol
→ C=NN(C)/C=N\C/C=C\C: Ea = 264 ± 3 kJ/mol, reaction energy +48 ± 3 kJ/mol
→ C=CC(C/N=C\N=C)NC: Ea = 271 ± 3 kJ/mol, reaction energy 0 ± 3 kJ/mol
→ C=C/C=C/N=C\N(C)NC: Ea = 287 ± 9 kJ/mol, reaction energy +53 ± 3 kJ/mol
→ C=CC(C/N=C\NC)N=C: Ea = 326 ± 3 kJ/mol, reaction energy -13 ± 3 kJ/mol
→ C=C/C(CN/C=N\C)=N\C: Ea = 334 ± 9 kJ/mol, reaction energy -39 ± 3 kJ/mol
# C[Si]1(C)C=C1.N[SiH]1CN1
→ C[Si]1(C)C=C[SiH](N)CN1: Ea = 11 ± 3 kJ/mol, reaction energy -341 ± 3 kJ/mol
→ C=C[Si](C)(C)N1C[SiH]1N: Ea = 41 ± 3 kJ/mol, reaction energy -271 ± 3 kJ/mol
→ C[Si]1(C)C=C[SiH](N)NC1: Ea = 79 ± 3 kJ/mol, reaction energy -350 ± 3 kJ/mol
→ CN[SiH](N)C1=C[Si]1(C)C: Ea = 176 ± 4 kJ/mol, reaction energy -213 ± 3 kJ/mol
→ C[Si]1(C)C[C@@H]1N[Si@@H]1CN1: Ea = 219 ± 3 kJ/mol, reaction energy -77 ± 3 kJ/mol